Calculated relative energies of isomers, kcal/mol (gas phase, electronic energies; best shapes found; machine-learned potential)

CCNOC(=O)COC#N  0.0
N#COCC1(O)CCNO1  0.9 ± 0.7
CCNO/C(O)=C\OC#N  22.3 ± 0.7

FC[C@H]1OCC[C@@H]1C1=CCC1  0.0
C=CC(=C)/C(=C\CF)CCO  0.5 ± 0.8
C=C/C(CCO)=C1/CCC1F  0.6 ± 0.8
OCCC(/C=C/F)=C1CCC1  3.9 ± 0.8
OCC/C(=C/CF)C1=CCC1  7.5 ± 0.8
OCCC(CCF)=C1[C@H]2C[C@H]12  33.4 ± 0.8

C=CC1=CN=COC1  0.0
C=CC1=COCN=C1  4.3 ± 0.6
C=C/C(C=O)=C/N=C  12.1 ± 0.6
C1=NCOC2CC=C12  24.3 ± 0.6
C[C@H]1C2=COC=N[C@H]21  35.7 ± 0.6

Cc1ccoc1[C]O  0.0
CC1=C2OC(C1)C2=O  44.4 ± 0.3
CC1=C[C@H]2O[C@@]12[C]O  70.5 ± 0.3
CC1=CC2OC1=C2O  74.4 ± 0.3